Calculated relative energies of isomers, kcal/mol (electronic energies, gas phase; best shapes found; from a machine-learned potential)

| isomer | energy |
|---|---|
| COC[C@H]1C(=O)NC(=O)[C@@H]1C(F)(F)F | 0.0 |
| COC[C@H]1C(=O)N=C(O)[C@@H]1C(F)(F)F | 16.2 ± 1.0 |
| COC[C@H]1C(O)=NC(=O)[C@@H]1C(F)(F)F | 16.3 ± 1.0 |
| CO/C=C\C(C(=O)NC=O)C(F)(F)F | 29.0 ± 1.0 |

| isomer | energy |
|---|---|
| Nc1ccc([C@H]2C(=O)NC(=O)[C@@H]2S)cc1 | 0.0 |
| Nc1ccc(C(CS)C(=O)N=C=O)cc1 | 17.4 ± 1.1 |
| Nc1ccc(CC(S)C(=O)N=C=O)cc1 | 17.4 ± 1.1 |

| isomer | energy |
|---|---|
| CC[C@H]1C(=O)NC(=O)[C@@H]1C(F)(F)F | 0.0 |
| CC[C@H]1C(O)=NC(=O)[C@@H]1C(F)(F)F | 15.6 ± 0.9 |
| CC[C@H]1C(=O)N=C(O)[C@@H]1C(F)(F)F | 16.3 ± 0.9 |
| CCC1=C(O)NC(=O)C1C(F)(F)F | 24.4 ± 0.9 |
| CCC(C(N)=O)C(=C=O)C(F)(F)F | 32.6 ± 0.9 |
| CCC(=C=O)C(C(N)=O)C(F)(F)F | 34.6 ± 0.9 |
| CCC(C(=N)O)C(=C=O)C(F)(F)F | 47.5 ± 0.9 |

| isomer | energy |
|---|---|
| CC1C=C[B-]2([NH2+]C2C)C(O)C1 | 0.0 |
| C[C@H]1C=CB([C@H](C)N)[C@@H](O)C1 | 5.8 ± 0.8 |
| C[C@@H](/C=C\B[C@H](C)N)/C=C/O | 36.4 ± 0.8 |
| CC1C=C[B-]2(C(C)[NH3+])C(O)C12 | 39.3 ± 0.8 |

| isomer | energy |
|---|---|
| CC#CC(C)(C)CF | 0.0 |
| CC1(CF)CC12CC2 | 11.0 ± 0.6 |
| CC(C)(CF)C1=CC1 | 22.1 ± 0.6 |

| isomer | energy |
|---|---|
| C=C1OCN=C1[SiH3] | 0.0 |
| C=C/C([SiH3])=N\C=O | 6.7 ± 0.5 |
| C=C=C=NCO[SiH3] | 19.1 ± 0.5 |
| C#C/C([SiH3])=N\CO | 35.7 ± 0.5 |
| C=C=C([SiH3])N1CO1 | 76.7 ± 0.5 |